Isomers, calculated energies in kcal/mol (gas phase, no zero-point energy; best shapes found)

OCOCN1BO1  0.0
O=NBCOCO  26.5 ± 0.5
COC(O)BN=O  28.9 ± 0.5

O=c1cc(Br)sn1O  0.0
O=C1C=C(Br)SON1  7.2 ± 2.1
O=NC(=O)/C=C(\S)Br  23.0 ± 2.1
O=NC(=O)CC(=S)Br  24.1 ± 2.1
O=NC1(Br)CC(=S)O1  31.2 ± 2.1